Ring closure (ring of 4): 12 computed examples (gas phase, electronic energies; closed-shell steps only; machine-learned potential)

reaction energy, barrier in kcal/mol
CO/C=C(\CBr)N=S → COC1SN=C1CBr: -6.4 ± 2.1, 13.2 ± 2.1
C/C=C(C)/N=C(/C)C(F)=S → CC1=N[C@](C)(C(F)=S)[C@@H]1C: -1.1 ± 0.7, 26.6 ± 0.7
C=CC(=C=CN)/C(C)=C/O → C=CC1=C(C)C(O)/C1=C\N: -11.6 ± 0.7, 28.3 ± 0.7
NCC(N=O)=C1NN1 → NCC1=NOC12NN2: -11.8 ± 0.6, 31.2 ± 0.6
C=C(CC)C(=S)Cl → CCC1=C(Cl)SC1: 4.3 ± 0.5, 32.7 ± 0.5
C=C(/N=C/O)C(C)C → CC(C)C1=NC(O)C1: 11.9 ± 0.6, 37.3 ± 0.6
C=CC(C)/N=N\C(=C)C → C=CC(C)N1CC(C)=N1: -4.2 ± 0.6, 42.8 ± 0.7
CCC(N=O)/C(C)=N/C=C/[SiH3] → CC[C@H](N=O)[C@@]1(C)N=C[C@@H]1[SiH3]: 7.8 ± 0.8, 44.6 ± 0.8
C=CC(=C)C1(CCl)CN1 → ClCC1(C2=CCC2)CN1: 9.1 ± 0.6, 46.3 ± 0.6
C/N=N/C1=C(Cl)CC1Cl → CN1N=C2[C@H](Cl)C[C@@]21Cl: 30.4 ± 0.6, 54.4 ± 0.6
C=C/C=C(\N)C(N)OC → CO[C@H](N)[C@]1(N)C=CC1: 15.7 ± 0.6, 56.5 ± 0.6
C=C1CC2OC1=NC2=O → O=C1C2CC3=C(O2)N1C3: 37.0 ± 0.6, 61.2 ± 2.1